Calculated barriers (gas phase, electronic energies; ±0.03 eV)

{"reactant": "C=C(C)N(N)SCC(C)(C)Br", "reactions_ev": [{"product": "CC(C)(Br)C=S.CC(C)=NN", "barrier": 1.37}, {"product": "Br.C=C(C)N(N)SC=C(C)C", "barrier": 1.87, "type": "loss of hydrogen bromide"}, {"product": "Br.C=C(C)CSN(N)C(=C)C", "barrier": 1.91, "type": "loss of hydrogen bromide"}, {"product": "C[C@H]1CC[C@@](C)(Br)CSN1N", "barrier": 4.69}]}